Lowest calculated barriers found (gas phase, no zero-point energy; reactants and products apart; closed-shell steps only; from a machine-learned potential)

Reactions of CNC(=O)OCO
  C=O.CNC(=O)O   Ea = 22.5 ± 0.5 kcal/mol; reaction energy +17.1 ± 0.5 kcal/mol
  CN=C=O.OCO   Ea = 59.7 ± 0.5 kcal/mol; reaction energy +26.1 ± 0.5 kcal/mol
  COC(=N)OCO   Ea = 86.1 ± 0.5 kcal/mol; reaction energy +25.9 ± 0.5 kcal/mol

---

Reactions of C[C@@](O)(F)[C@@H](CBr)CC=O
  C[C@]1(F)O[C@@H](O)C[C@@H]1CBr   Ea = 41.1 ± 0.7 kcal/mol; reaction energy -7.5 ± 0.7 kcal/mol
  CC(=O)C(CBr)CC=O.F   Ea = 45.6 ± 0.7 kcal/mol; reaction energy +7.3 ± 0.7 kcal/mol
  C=C(O)C(CBr)CC=O.F   Ea = 49.5 ± 0.7 kcal/mol; reaction energy +18.9 ± 0.7 kcal/mol
  C/C(O)=C(\CBr)CC=O.F   Ea = 54.8 ± 0.7 kcal/mol; reaction energy +14.4 ± 0.7 kcal/mol
  Br.C=C(CC=O)C(C)(O)F   Ea = 60.5 ± 0.7 kcal/mol; reaction energy +17.6 ± 0.7 kcal/mol
  C[C@@](O)(F)[C@@H](Br)CCC=O   Ea = 69.0 ± 0.8 kcal/mol; reaction energy +0.7 ± 0.7 kcal/mol
  C[C@@](O)(F)[C@H](/C=C/O)CBr   Ea = 69.6 ± 0.7 kcal/mol; reaction energy +7.3 ± 0.7 kcal/mol
  C=C(F)C(CBr)CC=O.O   Ea = 78.3 ± 0.7 kcal/mol; reaction energy +23.3 ± 0.7 kcal/mol

---

Reactions of O=C(O)/C=C(\Oc1ccccc1)C1CC1
  O=C(/C=C(/O)Oc1ccccc1)C1CC1   Ea = 48.0 ± 0.7 kcal/mol; reaction energy +9.2 ± 0.6 kcal/mol
  C=C(Oc1ccccc1)C1CC1.O=C=O   Ea = 59.0 ± 0.6 kcal/mol; reaction energy -5.6 ± 0.6 kcal/mol

---

Reactions of S=C1CN=CO1.SC1N=CCS1
  SC1N=CCS1.Sc1cnco1   Ea = 20.0 ± 0.8 kcal/mol; reaction energy -1.8 ± 0.8 kcal/mol
  S=C1CN[C@@H](S[C@H]2N=CCS2)O1   Ea = 29.5 ± 0.9 kcal/mol; reaction energy -13.2 ± 0.8 kcal/mol
  S=C1CN[C@@H]([C@@H]2CSC(S)=N2)O1   Ea = 36.5 ± 0.9 kcal/mol; reaction energy -23.5 ± 0.9 kcal/mol
  S=C1CN[C@@H]([C@H]2CSC(S)=N2)O1   Ea = 37.3 ± 0.8 kcal/mol; reaction energy -24.5 ± 0.9 kcal/mol
  S[C@@H]1SC=CN1S[C@@H]1CN=CO1   Ea = 40.0 ± 0.8 kcal/mol; reaction energy +2.2 ± 0.8 kcal/mol
  S=C1C=N[C@@H](N2CCS[C@H]2S)O1   Ea = 41.5 ± 0.8 kcal/mol; reaction energy -13.2 ± 0.8 kcal/mol

---

Reactions of C#CN1C[C@@H](F)[C@H](C)N1
  C=C=NCC(F)C(C)=N   Ea = 52.0 ± 0.7 kcal/mol; reaction energy -33.5 ± 0.7 kcal/mol

---

Reactions of CC1NP(C)C=C1C(=O)O
  C.Cc1[nH]pcc1C(=O)O   Ea = 59.6 ± 0.7 kcal/mol; reaction energy -10.1 ± 0.7 kcal/mol
  CC1C=CP(C)N1.O=C=O   Ea = 70.3 ± 0.7 kcal/mol; reaction energy -1.8 ± 0.7 kcal/mol
  C/C=N/P(C)/C=C/C(=O)O   Ea = 79.4 ± 0.7 kcal/mol; reaction energy +16.7 ± 0.7 kcal/mol
  C[C@@H]1N=P(C)=C[C@@H]1C(=O)O   Ea = 88.9 ± 0.7 kcal/mol; reaction energy +39.6 ± 0.7 kcal/mol
  C[C@@H]1N=P(C)=C[C@H]1C(=O)O   Ea = 88.9 ± 0.7 kcal/mol; reaction energy +38.0 ± 0.7 kcal/mol
  C=C/C(=C\P(C)N)C(=O)O   Ea = 89.9 ± 0.7 kcal/mol; reaction energy +15.3 ± 0.7 kcal/mol

---

Reactions of OB(O)/C(=C/C1CCC1)C1CC1
  CC/C=C(/C=C1CCC1)B(O)O   Ea = 61.1 ± 0.8 kcal/mol; reaction energy -10.9 ± 0.8 kcal/mol

---

Reactions of C=C1C(=O)CC1=C=C(N)O
  C=C(C#CC(N)=O)C(C)=O   Ea = 36.6 ± 0.7 kcal/mol; reaction energy -30.0 ± 0.7 kcal/mol
  C=C1C(=O)CC1=C=C=O.N   Ea = 40.1 ± 0.7 kcal/mol; reaction energy +10.9 ± 0.7 kcal/mol
  C=CC(=O)CC#CC(N)=O   Ea = 40.3 ± 0.7 kcal/mol; reaction energy -25.0 ± 0.7 kcal/mol
  C=C(C#CC(=N)O)C(C)=O   Ea = 40.6 ± 0.7 kcal/mol; reaction energy -19.0 ± 0.7 kcal/mol
  C=C1C(=O)CC1=C=C=N.O   Ea = 63.5 ± 0.7 kcal/mol; reaction energy +19.1 ± 0.7 kcal/mol

---

Reactions of C=CC/C=C(/C1CC1)S(C)(=O)=O
  C=CC/C=C(/C1CC1)S(=C)(=O)O   Ea = 63.1 ± 0.8 kcal/mol; reaction energy +47.1 ± 0.8 kcal/mol
  C=S1(=O)OCCCC=C1C1CC1   Ea = 71.5 ± 0.9 kcal/mol; reaction energy +37.7 ± 0.9 kcal/mol
  C.C=C/C=C\C(C1CC1)=S(=O)=O   Ea = 80.6 ± 0.9 kcal/mol; reaction energy +29.0 ± 0.8 kcal/mol
  C=C1CC1C(C1CC1)=S(C)(=O)O   Ea = 88.1 ± 0.9 kcal/mol; reaction energy +63.4 ± 0.8 kcal/mol

---

Reactions of CO[C@@](N)(CCF)[C@H](C)O
  C=C[C@](N)(OC)[C@H](C)O.F   Ea = 61.4 ± 0.7 kcal/mol; reaction energy +10.8 ± 0.7 kcal/mol
  C=CC(N)(CCF)OC.O   Ea = 75.7 ± 0.7 kcal/mol; reaction energy +17.0 ± 0.7 kcal/mol
  CC=O.COC(N)CCF   Ea = 95.0 ± 0.7 kcal/mol; reaction energy +15.2 ± 0.7 kcal/mol

---

Reactions of CS(=O)/C=C\C1CC1
  C[S+](O)/[C-]=C\C1CC1   Ea = 49.0 ± 0.6 kcal/mol; reaction energy +37.0 ± 0.6 kcal/mol
  [CH2-][S+](O)/C=C\C1CC1   Ea = 49.3 ± 0.6 kcal/mol; reaction energy +28.9 ± 0.6 kcal/mol
  C.O=S=CC=C1CC1   Ea = 61.1 ± 2.1 kcal/mol; reaction energy +13.1 ± 0.6 kcal/mol
  CS(=O)C1C=CCC1   Ea = 61.3 ± 2.1 kcal/mol; reaction energy -26.1 ± 0.6 kcal/mol
  C[S+](O)[CH-]C1C2CC12   Ea = 78.5 ± 0.6 kcal/mol; reaction energy +44.4 ± 0.6 kcal/mol
  CS(=O)C1CC12CC2   Ea = 81.1 ± 0.6 kcal/mol; reaction energy +11.5 ± 0.6 kcal/mol

---

Reactions of CO/C=C(/C#N)C1CC1
  C/C=C/C(C#N)=C\OC   Ea = 61.2 ± 2.1 kcal/mol; reaction energy -10.6 ± 0.6 kcal/mol